Isomers, calculated energies in eV (gas phase, electronic energies; best shapes found; machine-learned potential, ±0.03 eV)

| isomer | energy |
|---|---|
| C=C1S/C(=N\O)CC1(C)F | 0.00 |
| C=C=C(C)CC(F)(S)N=O | 2.43 |
| C=C1CC(S)(N(O)F)C1=C | 3.31 |
| C=C=C(C)CC(=S)N(O)F | 3.63 |